Calculated reactions (electronic energies, gas phase; reactants and products apart)

O=CC1=C2CCO[N:2]2[S:1]1 → O=CC(C1=[N:2]OCC1)=[S:1] (ring opening): broken S1–N2; barrier 2.5 ± 0.6 kcal/mol   reaction energy -32.1 ± 0.6 kcal/mol

O=CC1=C2CC[O:2][N:1]2S1 → O=CC1=C(CC[O-:2])[N:1]=[S+]1 (ring opening): broken N1–O2; barrier 28.3 ± 2.1 kcal/mol   reaction energy 22.7 ± 2.1 kcal/mol

C(C1=C2N(OC[CH2:2]2)S1)=[O:1] → C(=C1\SN2OC[CH:2]=C12)/[OH:1] ([1,5] hydrogen shift): broken C2–H3; formed O1–H3; barrier 39.8 ± 0.6 kcal/mol   reaction energy 9.5 ± 0.6 kcal/mol

CC(=[CH2:1])[N:2](CN)[CH2:3][OH:4] → CC([CH3:1])=[N:2]CN.[CH2:3]=[O:4] (loss of formaldehyde): broken N2–C3, O4–H5; formed C1–H5; barrier 45.3 ± 0.6 kcal/mol   reaction energy 15.3 ± 0.6 kcal/mol

CC(=[CH2:1])[N:2](CO)[CH2:3][NH2:4] → CC([CH3:1])=[N:2]CO.[CH2:3]=[NH:4] (fragmentation): broken N2–C3, N4–H5; formed C1–H5; barrier 46.8 ± 0.6 kcal/mol   reaction energy 17.8 ± 0.6 kcal/mol

C=C(C)[N:1](CN)[CH2:2][OH:3] → C=C(C)[NH:1]CN.[CH2:2]=[O:3] (loss of formaldehyde): broken N1–C2, O3–H4; formed N1–H4; barrier 47.9 ± 0.6 kcal/mol   reaction energy 18.7 ± 0.6 kcal/mol

CC[CH:1]1C(=[O:3])[O:2]1.O1SS[C:5]1=[O:4] → CC[C@H:1]1C(=[O:2])[O:3][C@:5]2(OSS2)[O:4]1 (two become one): broken C1–O2; formed C1–O4, O3–C5; barrier 17.0 ± 0.8 kcal/mol   reaction energy -24.5 ± 0.8 kcal/mol